[1,2] hydrogen shift: 10 computed examples (gas phase, electronic energies; closed-shell steps only; from a machine-learned potential, ±2 kJ/mol)

(barrier; kJ/mol)
- CCN(CC)CS → C[CH-][NH+](CC)CS: 361
- S/C=C\C1CC1 → S[C]CC1CC1: 272
- OC1=C(F)CO1 → OC1=[O+][CH-]C1F: 295
- CNC(C=N)/C(C)=C(\O)N=O → C/[NH+]=C(/C=N)C(C)/C(O)=N/[O-]: 239
- CC1BOCO1 → CC1=[O+]CO[BH2-]1: 134
- CCC1(Cl)CCCOC1 → CCC1(Cl)[CH-][OH+]CCC1: 405
- N/C=C/C=C\O → [NH2+]=C/C=C\C[O-]: 267
- O/C=C(\F)C1CC1 → O[C]C(F)C1CC1: 270
- CC1=NSC(=S)C1C → CC1=C([S-])[S+]=NC1C: 191
- F[C@@H]1CN[C@H](Cl)S1 → FC1C[NH2+][C-](Cl)S1: 318